Calculated relative energies of isomers, eV (gas phase, electronic energies; best shapes found; machine-learned potential, ±0.03 eV)

isomer,energy
CC[C@H](C#N)C[C@H](C)Br,0.00
CC[C@H](C#N)C[C@@H](C)Br,0.01
CCC(=C=N)CC(C)Br,1.17

---

isomer,energy
CCON1CN=CC1=O,0.00
CCOn1c[nH+]cc1[O-],0.45
CCON1CN=C=C1O,2.71